[1,6] hydrogen shift, calculated (electronic energies, gas phase; machine-learned potential)

barrier, reaction energy in kcal/mol
CC/C(=N/[SiH3])OCC#COC | CC/C(=N/[SiH2-])OCC=C=[O+]C | 49 ± 2 | 45 ± 2
C/C(=C/N)C(=C=N)CCl | C/C(C=N)=C(/[C]N)CCl | 29 ± 1 | 27 ± 1
CC(=O)NCC(=N)[O-] | C=C([O-])NCC(N)=O | 29 ± 1 | 16 ± 1
N/C=C(\Cl)SC1=C=C=CC1 | [NH-]/C=C(Cl)/[S+]=C1\C=C=CC1 | 39 ± 2 | -20 ± 2
CN=C=C(C)/C(F)=N\C | C=N/C(F)=C(/C)[C]NC | 45 ± 1 | 28 ± 1